Calculated reactions, lowest barriers found (gas phase, electronic energies; reactants and products apart; from a machine-learned potential)

From C=C(O)/N=C\C.OC1=CN(P)O1
→ C/C=N\C(C)=O.[O-]C1=C[NH+](P)O1: activation energy 12.0 ± 0.9 kcal/mol; ΔE -8.6 ± 0.8 kcal/mol
→ C[C@@H]1N=C(O)C[C@H]2N(P)O[C@@]12O: activation energy 23.3 ± 0.8 kcal/mol; ΔE -64.9 ± 0.8 kcal/mol

* * *

From C/C=C(/CO)C(N)=O
→ C=C/C(CO)=C(/N)O: activation energy 41.1 ± 0.6 kcal/mol; ΔE 23.4 ± 0.6 kcal/mol
→ C/C=C(/CO)C(=N)O: activation energy 45.8 ± 0.6 kcal/mol; ΔE 13.6 ± 0.6 kcal/mol
→ CCC1(C(=N)O)CO1: activation energy 72.8 ± 0.6 kcal/mol; ΔE 21.8 ± 0.6 kcal/mol
→ C/C=C/C(N)=O.C=O: activation energy 76.7 ± 2.1 kcal/mol; ΔE 20.3 ± 0.6 kcal/mol
→ NC1=C(CO)CCO1: activation energy 77.2 ± 0.6 kcal/mol; ΔE 17.2 ± 0.6 kcal/mol
→ C/C=C/CO.N=C=O: activation energy 78.3 ± 0.6 kcal/mol; ΔE 19.1 ± 0.6 kcal/mol
→ C/C=C\C(N)=O.C=O: activation energy 90.9 ± 0.6 kcal/mol; ΔE 22.2 ± 0.6 kcal/mol

* * *

From CC[C@@]1(C)O[C@]1(C)SC
→ C=C(SC)C(C)(O)CC: activation energy 53.2 ± 0.6 kcal/mol; ΔE -8.6 ± 0.6 kcal/mol
→ C=C(CC)C(C)(O)SC: activation energy 57.7 ± 0.6 kcal/mol; ΔE -6.5 ± 0.6 kcal/mol
→ CCC(C)(OC)C(C)=S: activation energy 74.2 ± 0.6 kcal/mol; ΔE -0.8 ± 0.6 kcal/mol

* * *

From N=NC1=CCC1=C=S
→ C=CC(=C=C=S)N=N: activation energy 34.3 ± 0.7 kcal/mol; ΔE -2.5 ± 0.6 kcal/mol
→ C1=CCC#CSNN=1: activation energy 39.6 ± 0.6 kcal/mol; ΔE 19.6 ± 0.6 kcal/mol
→ [S-]C1=C2CC=C2N=[NH+]1: activation energy 53.6 ± 2.1 kcal/mol; ΔE 8.5 ± 2.1 kcal/mol

* * *

From C=CSCC(N)C(=C)C=C
→ N[C@@H]1CS[C@H]2CC=C1CC2: activation energy 33.4 ± 0.7 kcal/mol; ΔE -16.7 ± 0.7 kcal/mol
→ C=CS/C=C/C(=C)C=C.N: activation energy 64.7 ± 0.7 kcal/mol; ΔE 14.1 ± 0.7 kcal/mol
→ C=CSC[C@@H]1N[C@H](C)C1=C: activation energy 78.7 ± 0.7 kcal/mol; ΔE 9.3 ± 0.7 kcal/mol

* * *

From CC1=CCSC(N)C1
→ C/C(=C/CS)CC=N: activation energy 51.0 ± 0.6 kcal/mol; ΔE 16.8 ± 0.6 kcal/mol
→ CC(/C=C\N)=C/CS: activation energy 53.5 ± 0.6 kcal/mol; ΔE 15.6 ± 0.6 kcal/mol
→ CC(=C/CS)/C=C/N: activation energy 56.8 ± 0.6 kcal/mol; ΔE 14.0 ± 0.6 kcal/mol
→ C=C[C@@]1(C)C[C@H](N)S1: activation energy 63.1 ± 2.1 kcal/mol; ΔE 15.7 ± 0.6 kcal/mol
→ CC1=CCSC=C1.N: activation energy 63.2 ± 0.6 kcal/mol; ΔE 12.2 ± 0.6 kcal/mol
→ C=CC(=C)CC(N)S: activation energy 66.8 ± 2.1 kcal/mol; ΔE 19.9 ± 0.6 kcal/mol
→ C=CC(C)CC(N)=S: activation energy 69.5 ± 0.6 kcal/mol; ΔE 2.1 ± 0.6 kcal/mol
→ CC(C)=CCSC=N: activation energy 107.7 ± 0.6 kcal/mol; ΔE 13.5 ± 0.6 kcal/mol

* * *

From C=CC(=O)S.CC1=CCBO1
→ CC1=[O+][BH-]2CC1CC2C(=O)S: activation energy 9.5 ± 0.8 kcal/mol; ΔE -15.9 ± 0.8 kcal/mol
→ C/C=C(/S)OB1CC=C(C)O1: activation energy 16.0 ± 0.9 kcal/mol; ΔE -43.8 ± 0.8 kcal/mol
→ C[C@@]12CC=C(S)O[C@@H]1CBO2: activation energy 29.4 ± 0.8 kcal/mol; ΔE -18.8 ± 0.8 kcal/mol
→ C=C1OBC[C@@H]1[C@@H](C)C(=O)S: activation energy 31.3 ± 0.8 kcal/mol; ΔE -21.7 ± 0.8 kcal/mol
→ C[C@@]1(CC=C=O)OBC[C@@H]1S: activation energy 37.7 ± 2.1 kcal/mol; ΔE -12.3 ± 0.8 kcal/mol

* * *

From FCC1(P)CS1.S=C1CC2SN12
→ FCC1([PH2]2SC23CC2SN23)CS1: activation energy 13.6 ± 0.8 kcal/mol; ΔE 4.5 ± 0.8 kcal/mol
→ FC[C@@]1(S[C@H]2C[C@H]3SN23)CSP1: activation energy 33.7 ± 0.8 kcal/mol; ΔE -31.3 ± 0.8 kcal/mol
→ FC[C@@]1(P[C@]2(S)C[C@H]3SN32)CS1: activation energy 55.2 ± 0.8 kcal/mol; ΔE -22.0 ± 0.8 kcal/mol